Isomers, calculated energies in kcal/mol (gas phase, no zero-point energy; best shapes found; ±0.6 kcal/mol)

isomer,energy
C=CC/C=C\SC=O,0.0
O=CS/C=C\C1CC1,5.8
O=CS[C@H]1C[C@H]2C[C@H]21,9.9

isomer,energy
C/C(=[NH+]/PO)O[BH-]1OC1N=O,0.0
CC1([OH+][BH-]2OC2N=O)NP1O,32.7
C=C(NPO)[OH+][BH-]1OC1N=O,33.6

isomer,energy
N=C(CO)C(O)(Br)Br,0.0
NC1(O)COC1(Br)Br,10.5
NC1(C(O)(Br)Br)CO1,13.8

isomer,energy
C=COC1=NC(NO)OC1,0.0
C=CO/C(CO)=N/C=N/O,2.7
C=COC(C=O)/N=C\NO,14.8